Calculated reactions and barriers (gas phase, no zero-point energy; reactants and products apart; closed-shell steps only)

CC(=O)OC(=O)C[CH:1]=[CH2:2].[BrH:3] → CC(=O)OC(=O)C[CH:1]([CH3:2])[Br:3] (addition): broken Br3-H4; formed C1-Br3, C2-H4; Ea = 33.5 ± 0.7 kcal/mol   ΔE = -23.7 ± 0.7 kcal/mol

CC(=O)OC(=O)C[CH:1]=[CH2:2].[BrH:3] → CC(=O)OC(=O)C[CH2:1][CH2:2][Br:3] (addition): broken Br3-H4; formed C1-H4, C2-Br3; Ea = 38.7 ± 0.7 kcal/mol   ΔE = -23.1 ± 0.7 kcal/mol


C[P:3](C)[CH3:2].FC[OH:1] → C[P:3](C)[O:1]CF.[CH4:2] (exchange): broken O1-H4, C2-P3; formed O1-P3, H4-C2; Ea = 69.2 ± 0.5 kcal/mol   ΔE = -14.2 ± 0.5 kcal/mol

C[P:2](C)[CH3:3].FC[OH:1] → C[PH:2]C.FC[O:1][CH3:3] (exchange): broken O1-H4, P2-C3; formed O1-C3, H4-P2; Ea = 93.4 ± 2.1 kcal/mol   ΔE = +13.2 ± 0.5 kcal/mol

CP(C)[CH3:2].FC[OH:1] → CP(C)[CH2:2][O:1]CF.[H:3][H:4] (exchange): broken O1-H3, C2-H4; formed O1-C2, H3-H4; Ea = 112.6 ± 0.5 kcal/mol   ΔE = +22.5 ± 0.5 kcal/mol


C[C:1](CCF)=[O:2].c1ccc([NH2:3])cc1 → C[C:1](CCF)([OH:2])[NH:3]c1ccccc1 (addition): broken N3-H4; formed C1-N3, O2-H4; Ea = 39.2 ± 0.9 kcal/mol   ΔE = -6.4 ± 0.9 kcal/mol

CC(=O)C[CH2:1]F.Nc1c[cH:3]cc[cH:2]1 → CC(=O)C[C@@H:1](F)[C@H:2]1C=C[CH2:3]C=C1N (addition): broken C1-H4; formed C1-C2, H4-C3; Ea = 81.3 ± 0.9 kcal/mol   ΔE = +7.2 ± 0.9 kcal/mol


O=C(Cc1ccc(Cl)cc1)OC(=[O:1])[CH3:2].O[CH:4]=[CH2:3] → O=C(Cc1ccc(Cl)cc1)OC([O:1][CH:4](O)[CH3:3])=[CH2:2] (addition): broken C2-H5; formed O1-C4, H5-C3; Ea = 37.4 ± 1.2 kcal/mol   ΔE = -0.9 ± 1.2 kcal/mol


OC=[C:2]=C(F)[NH2:1].ONC1[CH:3]=[C:4]1Br → O/C=[C:2](\C(F)=[NH:1])[C@@H:3]1[C@@H](NO)[C@H:4]1Br (addition): broken N1-H5; formed C2-C3, H5-C4; Ea = 13.6 ± 0.8 kcal/mol   ΔE = -83.8 ± 0.8 kcal/mol

N[C:1](F)=C=[CH:2]O.ONC1[CH:3]=[C:4]1Br → N[C@:1](F)(C#[C:2]O)[C@:4]1(Br)[C@@H](NO)[CH2:3]1 (addition): broken C2-H5; formed C1-C4, H5-C3; Ea = 30.2 ± 0.8 kcal/mol   ΔE = -42.2 ± 0.8 kcal/mol


C[BH:3]C.FCC[CH:1]=[CH2:2] → C[B:3](C)[CH:1](CCF)[CH3:2] (addition): broken B3-H4; formed C1-B3, C2-H4; Ea = 3.2 ± 0.6 kcal/mol   ΔE = -32.4 ± 0.6 kcal/mol

C[BH:3]C.FCC[CH:1]=[CH2:2] → C[B:3](C)[CH2:2][CH2:1]CCF (addition): broken B3-H4; formed C1-H4, C2-B3; Ea = 4.5 ± 0.6 kcal/mol   ΔE = -32.7 ± 0.6 kcal/mol

C[BH:3][CH3:4].FCC[CH:1]=[CH2:2] → C[BH:3][CH:1](CCF)[CH2:2][CH3:4] (two become one): broken B3-C4; formed C1-B3, C2-C4; Ea = 23.1 ± 0.6 kcal/mol   ΔE = -20.2 ± 0.6 kcal/mol


C=C[C:3](OC)=[CH2:2].FC[CH2:1]F → C=C[C@@:3](OC)([C@@H:1](F)CF)[CH3:2] (addition): broken C1-H4; formed C1-C3, H4-C2; Ea = 56.8 ± 2.2 kcal/mol   ΔE = -18.3 ± 0.7 kcal/mol

COC(C=[CH2:3])=[CH2:2].FC[CH2:1]F → CO/C(=C/[CH2:3][CH:1](F)CF)[CH3:2] (addition): broken C1-H4; formed C1-C3, H4-C2; Ea = 59.4 ± 2.1 kcal/mol   ΔE = -25.0 ± 0.7 kcal/mol


C=NO[CH:3](C)O.FC1=[C:1](Cl)[S:2]1 → C=NO[C@@:3](C)(O)[C@H:1](Cl)C(F)=[S:2] (two become one): broken C1-S2, C3-H4; formed C1-C3, C1-H4; Ea = 10.1 ± 2.1 kcal/mol   ΔE = -73.0 ± 0.8 kcal/mol

C=NOC(C)[OH:3].FC1=[C:1](Cl)[S:2]1 → C=NO[C@@H](C)[O:3][C@H:1](Cl)C(F)=[S:2] (two become one): broken C1-S2, O3-H4; formed C1-O3, C1-H4; Ea = 21.9 ± 0.8 kcal/mol   ΔE = -62.9 ± 0.8 kcal/mol


CC(=O)O[C:1](CCC#N)=[O:2].CC(=[O:3])[OH:4] → CC(=O)O[C:1](CCC#N)([OH:2])[O:3]C(C)=[O:4] (addition): broken O4-H5; formed C1-O3, O2-H5; Ea = 6.5 ± 1.0 kcal/mol   ΔE = -5.6 ± 1.0 kcal/mol

C[C:1](OC(=O)CCC#N)=[O:2].OC([CH3:3])=[O:4] → C[C:1](OC(=O)CCC#N)([OH:2])[O:4]C(O)=[CH2:3] (addition): broken C3-H5; formed C1-O4, O2-H5; Ea = 41.3 ± 1.0 kcal/mol   ΔE = +21.5 ± 1.0 kcal/mol


CCCNC(=O)[C:1]#C[SH:2] → CCCNC(=O)[CH:1]=C=[S:2] (rearrangement): broken S2-H3; formed C1-H3; Ea = 45.1 ± 0.6 kcal/mol   ΔE = -17.3 ± 0.6 kcal/mol

CCC[NH:1][C:2](=O)[C:3]#CS → CCC[N:1]=[C:2]=O.SC#[CH:3] (fragmentation): broken N1-H4, C2-C3; formed C3-H4; Ea = 68.3 ± 0.7 kcal/mol   ΔE = +18.5 ± 0.6 kcal/mol

C[CH2:1][CH2:2][NH:3]C(=O)C#CS → C[CH:1]=[CH2:2].O=C(C#CS)[NH2:3] (loss of propene): broken C1-H4, C2-N3; formed N3-H4; Ea = 85.8 ± 0.6 kcal/mol   ΔE = +20.1 ± 0.6 kcal/mol

O=[C:3]([NH:2]CC[CH3:1])[C:4]#[C:5]S → O=[C:3]=[C:4]1[NH:2]CC[CH2:1][CH:5]1S (rearrangement): broken C1-H6, N2-C3; formed C1-C5, N2-C4, C5-H6; Ea = 87.0 ± 0.6 kcal/mol   ΔE = -5.6 ± 0.6 kcal/mol

S[C:3]#CC(NCC[CH3:1])=[O:2] → S[C:3]1=C=C([OH:2])NCC[CH2:1]1 (rearrangement): broken C1-H4; formed C1-C3, O2-H4; Ea = 96.3 ± 0.7 kcal/mol   ΔE = +10.5 ± 0.6 kcal/mol


C(=[O:3])[OH:4].C[C:1](OC(=O)CBr)=[O:2] → C[C:1](OC(=O)CBr)([OH:2])[O:3]C=[O:4] (addition): broken O4-H5; formed C1-O3, O2-H5; Ea = 12.6 ± 0.8 kcal/mol   ΔE = -2.1 ± 0.8 kcal/mol

C[C:3](=O)[O:2]C(CBr)=[O:1].O[CH:5]=[O:4] → C[C:3](=O)[O:4][CH:5](O)[O:1]C(CBr)=[O:2] (two become one): broken O2-C3; formed O1-C5, C3-O4; Ea = 24.8 ± 0.8 kcal/mol   ΔE = -6.8 ± 0.8 kcal/mol


CC(=O)[O:2][C:1](=O)CN.O[NH2:3] → CC(=O)[OH:2].NC[C:1](=O)[NH:3]O (exchange): broken C1-O2, N3-H4; formed C1-N3, O2-H4; Ea = 9.4 ± 0.7 kcal/mol   ΔE = -14.7 ± 0.7 kcal/mol

C[C:2](=O)[O:1]C(=O)CN.N[OH:3] → C[C:2](=O)[O:3]N.NCC(=O)[OH:1] (exchange): broken O1-C2, O3-H4; formed O1-H4, C2-O3; Ea = 29.4 ± 0.7 kcal/mol   ΔE = -13.8 ± 0.7 kcal/mol

C[C:1](OC(=O)CN)=[O:2].N[OH:3] → C[C:1](OC(=O)CN)([OH:2])[O:3]N (addition): broken O3-H4; formed C1-O3, O2-H4; Ea = 33.4 ± 0.7 kcal/mol   ΔE = -11.9 ± 0.7 kcal/mol